Loss of fluoromethane, calculated barrier (gas phase, electronic energies; closed-shell steps only; machine-learned potential, ±0.6 kcal/mol)

(barrier; kcal/mol)
C/N=C(/C)C(O)CF → C=N/C(C)=C/O.CF: 78
CO[C@@](O)(F)[C@H](O)NO → CF.O=C(O)C(O)NO: 78
CO[C@@H](F)[C@H](C=O)SC → CF.CSC(C=O)C=O: 82
FCO[SiH3] → CF.O=[SiH2]: 94